Lowest calculated barriers found (gas phase, electronic energies; products apart; closed-shell steps only)

# CCCC(C)OF

| product | barrier (kJ/mol) | reaction energy (kJ/mol) |
|---|---|---|
| CCCC(C)=O.F | 166 ± 2 | -321 ± 2 |
| CCCOC(C)F | 186 ± 3 | -312 ± 2 |
| CCCC(F)OC | 195 ± 2 | -298 ± 2 |
| CCCC1CO1.F | 203 ± 2 | -200 ± 2 |

# CN1CN2CC12Cl

| product | barrier (kJ/mol) | reaction energy (kJ/mol) |
|---|---|---|
| C=NC/C(Cl)=N/C | 66 ± 2 | -138 ± 2 |
| CN1CN=C1CCl | 193 ± 9 | -106 ± 2 |
| C=[N+]1CNC[C-]1Cl | 257 ± 9 | -37 ± 2 |

# C=NC/C(C=O)=N/CN

| product | barrier (kJ/mol) | reaction energy (kJ/mol) |
|---|---|---|
| C=NCC(=C/O)/N=C/N | 139 ± 3 | -58 ± 3 |
| C#[N+]C/C(=C/[O-])NCN | 167 ± 3 | 164 ± 9 |
| CN1CC1(C=O)/N=C/N | 196 ± 3 | -15 ± 3 |
| C=N.C=NCC(=N)C=O | 244 ± 3 | 62 ± 3 |
| C=N/C=C(\C=O)NCN | 245 ± 3 | -45 ± 3 |

# NCCC(N)=O

| product | barrier (kJ/mol) | reaction energy (kJ/mol) |
|---|---|---|
| N=C(O)CCN | 196 ± 2 | 55 ± 2 |
| C=C(N)O.C=N | 224 ± 2 | 199 ± 2 |
| NC/C=C(/N)O | 226 ± 2 | 84 ± 2 |
| NC1(O)CCN1 | 268 ± 2 | 120 ± 2 |
| NC/C=C(\N)O | 270 ± 2 | 98 ± 2 |
| C=CC(N)=O.N | 275 ± 2 | 71 ± 2 |
| N.O=C1CCN1 | 295 ± 2 | 102 ± 2 |
| C=C.NC(N)=O | 321 ± 2 | 63 ± 2 |
| N.NCC=C=O | 330 ± 2 | 169 ± 2 |
| C=N.CC(N)=O | 350 ± 9 | 100 ± 2 |
| CCN.N=C=O | 368 ± 2 | 77 ± 2 |

# N#CCC(N)Cc1ccc(Cl)cc1

| product | barrier (kJ/mol) | reaction energy (kJ/mol) |
|---|---|---|
| C=C=N.N/C=C/c1ccc(Cl)cc1 | 278 ± 4 | 192 ± 4 |
| N[C@@H]1C=C=N[C@H]2C=C(Cl)C=C[C@@H]2C1 | 358 ± 4 | 272 ± 4 |
| Clc1ccc(CC2C[C]NN2)cc1 | 378 ± 4 | 247 ± 4 |

# CCC1=C(O)C(S)C1

| product | barrier (kJ/mol) | reaction energy (kJ/mol) |
|---|---|---|
| C=C(CC)/C(O)=C/S | 136 ± 2 | -39 ± 2 |
| CC/C(C)=C(\O)C=S | 273 ± 2 | -61 ± 2 |
| C.C=C1CC(S)C1=O | 313 ± 2 | 44 ± 2 |
| CCC(=C=O)CCS | 323 ± 3 | -31 ± 2 |